Calculated relative energies of isomers, kcal/mol (gas phase, no zero-point energy; best shapes found; ±0.7 kcal/mol)

CCC(P)C(=O)SCOC < CC[C@H]1PO[C@H]1SCOC < CC[C@H]1P[C@]1(O)SCOC < CC/C(P)=C(/O)SCOC
0.0, 12.9, 18.1, 19.3